Calculated relative energies of isomers, kcal/mol (gas phase, no zero-point energy; best shapes found; ±0.4 kcal/mol)

CC#CC=C1CCCC1 < CC=C=CC1=CCCC1 < CC#C[C@H]1[C@H]2CCC[C@@H]12 < CC=C=C[C@@]12CC[C@@H]1C2
0.0, 3.1, 9.6, 32.2